Calculated relative energies of isomers, kcal/mol (electronic energies, gas phase; best shapes found)

| isomer | energy |
|---|---|
| N=CCn1ccc(F)c1 | 0 |
| N[C@H]1C[C@@]12N=CC=C2F | 13 ± 1 |
| N[C@H]1C[C@]12N=CC=C2F | 13 ± 1 |
| NC1CN2C=CC(F)=C12 | 19 ± 1 |
| N[C@H]1[C@@H]2N3CC=C(F)[C@@]123 | 66 ± 1 |
| N[C@H]1C[C@@H]2C=C(F)C1=N2 | 88 ± 2 |

| isomer | energy |
|---|---|
| CC(=C=O)c1nsnc1C | 0 |
| C=C1C(=O)N2SN=CC12C | 28 ± 2 |
| C[C@H]1C(=O)C[C@@]1(C#N)N=S | 47 ± 2 |
| CC(=C=O)C(C)(C#N)N=S | 51 ± 2 |
| CC#COS/N=C(/C)C#N | 73 ± 2 |

| isomer | energy |
|---|---|
| O=C=CC(F)(Cl)N=O | 0 |
| O=C1ON2[C@H]1[C@@]2(F)Cl | 0 |
| O=C1O[C@@]2(F)[C@@H]1N2Cl | 1 ± 1 |
| [O-]C1=C2[NH+](O1)C2(F)Cl | 47 ± 1 |
| OC1=C2N(O1)C2(F)Cl | 53 ± 1 |

| isomer | energy |
|---|---|
| CN(F)C(N)=O | 0 |
| CO/C(N)=N/F | 16 ± 1 |
| CN(F)C(=N)O | 16 ± 1 |